Calculated reactions, lowest barriers found (gas phase, electronic energies; products apart; closed-shell steps only; ±3 kJ/mol)

Reactions of OCC1=C(F)CCC(=S)C1
  OCC1=C(F)CCC(S)=C1   reaction energy 4 kJ/mol   activation energy 235 kJ/mol  ([1,3] hydrogen shift)
  F.OCC1=C=CCC(=S)C1   reaction energy 226 kJ/mol   activation energy 374 kJ/mol  (loss of hydrogen fluoride)
  C=O.FC1=CCC(=S)CC1   reaction energy 86 kJ/mol   activation energy 378 kJ/mol  (loss of formaldehyde)